Loss of water, calculated (electronic energies, gas phase; products apart; closed-shell steps only; ±0.6 kcal/mol)

(barrier, reaction energy; kcal/mol)
- C[C@@H](O)O[C@](C)(N)O → CC(=N)OC(C)O.O: 53.0, 5.1
- C/N=C(/C)C(C)(O)O → C=C(O)/C(C)=N\C.O: 68.1, 16.6
- CCC(O)CC(=O)COC(F)(F)F → C/C=C/CC(=O)COC(F)(F)F.O: 69.9, 13.3
- OC1C[SiH2]OC=N1 → C1=C[SiH2]OC=N1.O: 64.5, 12.7
- C=C(O)NC(F)/N=C(/C)O → C=C=NC(F)/N=C(/C)O.O: 64.3, 25.1
- CC(O)(Br)/C=C/C#N → C=C(Br)/C=C/C#N.O: 76.7, 15.2